[4+2] cycloaddition, calculated barrier and reaction energy (electronic energies, gas phase; relative to separate molecules; from a machine-learned potential)

barrier, reaction energy in eV
- C#CSC(C)O.Clc1ncno1 → C[C@H](O)SC1=C[C@]2(Cl)N=CN1O2: 1.45 ± 0.04, 0.16 ± 0.04
- C=C(O)N=C=N.N/C(Cl)=C\P → N=C1N=C(O)C[C@H](P)[C@@]1(N)Cl: 1.79 ± 0.03, -2.15 ± 0.03
- C1=NC12NCO2.C=NC(=O)N=O → O=NC1=NC[C@H]2N(O1)[C@]21NCO1: 1.29 ± 0.09, -0.03 ± 0.09
- C#CSC(C)O.Clc1ncno1 → C[C@H](O)SC1=CN2C=N[C@@]1(Cl)O2: 1.59 ± 0.04, 0.20 ± 0.04
- C1=NC2=C(C1)C2.O=CC1=CC1=O → O=C1C2=CO[C@]34CC=N[C@]3(C4)[C@H]12: 0.23 ± 0.04, -3.26 ± 0.04
- C/C(Cl)=C/OS.O=C=C=CN=O → C[C@]1(Cl)ON=CC(=C=O)[C@H]1OS: 0.55 ± 0.10, -3.03 ± 0.10
- C=C(C)SCBr.C=C/C=C/SN → C[C@]1(SCBr)CC=C[C@@H](SN)C1: 1.04 ± 0.04, -1.74 ± 0.04
- C1=NC2=C(C1)C2.O=CC1=CC1=O → O=C1C2=CO[C@]34C[C@]3(CC=N4)[C@H]12: 0.02 ± 0.04, -3.27 ± 0.04
- C=C(N)S.C=C=C/C=C/O → C=C1C=C[C@H](O)[C@@](N)(S)C1: 0.80 ± 0.03, -2.44 ± 0.03
- C/C(Cl)=C/OS.O=C=C=CN=O → C[C@]1(Cl)C(=C=O)C=NO[C@H]1OS: 0.50 ± 0.09, -3.20 ± 0.09